Easiest reactions found, calculated (gas phase, electronic energies; relative to separate molecules; ±0.8 kcal/mol)

# C=COC.N#CCCN=C=N

| product | barrier (kcal/mol) | reaction energy (kcal/mol) |
|---|---|---|
| COC(C)N=C=NCCC#N | 40.5 | -21.5 |